Calculated reactions (electronic energies, gas phase; relative to separate molecules; closed-shell steps only)

Reactions of S=C1BC1

| product | barrier (kJ/mol) | kind |
|---|---|---|
| C=C1BS1 | 29 ± 8 | [1,3] shift of a group |
| [BH2-]=CC#[S+] | 140 ± 8 |  |

* * *

Reactions of O=C(S)CC(F)(Cl)Br

| product | barrier (kJ/mol) | kind |
|---|---|---|
| OC(=S)CC(F)(Cl)Br | 131 ± 2 | [1,3] hydrogen shift |
| Br.O=C(S)/C=C(\F)Cl | 230 ± 2 | loss of hydrogen bromide |
| Cl.O=C(S)/C=C(\F)Br | 247 ± 2 | loss of hydrogen chloride |
| F.O=C(S)/C=C(\Cl)Br | 274 ± 2 | loss of hydrogen fluoride |
| O/C(S)=C/C(F)(Cl)Br | 274 ± 2 | [1,3] hydrogen shift |
| C=C(Cl)Br.O=C(F)S | 289 ± 2 |  |
| CC(F)(Cl)Br.O=C=S | 299 ± 2 |  |
| O=C(S)C(F)(Cl)CBr | 304 ± 3 |  |
| O=C(S)C(F)(Br)CCl | 332 ± 2 |  |

* * *

Reactions of C[B-]1(C=O)[NH+]=C(CO)C1=O

| product | barrier (kJ/mol) | kind |
|---|---|---|
| C[BH-](C#[O+])C(=O)C(=N)CO | 78 ± 3 |  |
| C[B-]1(C#[O+])N=C(CO)C1=O.[H][H] | 223 ± 3 | loss of hydrogen |
| C[B-]1(C=O)[NH2+]C2(CO2)C1=O | 279 ± 3 |  |

* * *

Reactions of CCOCOC(C)NO

| product | barrier (kJ/mol) | kind |
|---|---|---|
| C/C=[NH+]\[O-].CCOCO | 180 ± 3 |  |
| CCOCOC(C)=N.O | 273 ± 3 | loss of water |
| CCOCONC(C)O | 324 ± 3 |  |
| C.CCOCO/C=N\O | 420 ± 9 | loss of methane |

* * *

Reactions of C=C(C#CO)C(C)SC

| product | barrier (kJ/mol) | kind |
|---|---|---|
| C/C=C(\C)C#CO.C=S | 179 ± 3 |  |
| CC1SCCC1=C=CO | 246 ± 9 |  |
| CSC(C)C(C)=C=C=O | 252 ± 3 | [1,5] hydrogen shift |

* * *

Reactions of CS/C(N)=N\O

| product | barrier (kJ/mol) | kind |
|---|---|---|
| CS.NC#[N+][O-] | 208 ± 2 | loss of methanethiol |
| CSC(=N)NO | 209 ± 2 | [1,3] hydrogen shift |
| CS.N=C=NO | 275 ± 2 | loss of methanethiol |

* * *

Reactions of COC1CC(C(=O)F)=C1Cl

| product | barrier (kJ/mol) | kind |
|---|---|---|
| C=C(C(=O)F)/C(Cl)=C/OC | 112 ± 3 | ring opening |
| C=O.O=C(F)C1CC=C1Cl | 225 ± 3 | loss of formaldehyde |
| COC1CC(F)=C1Cl.[C-]#[O+] | 296 ± 3 | loss of carbon monoxide |
| COC1=C(Cl)C(=C=O)C1.F | 313 ± 3 | loss of hydrogen fluoride |
| COC1=C(Cl)/C(=C(/O)F)C1 | 352 ± 3 | [1,5] hydrogen shift |

* * *

Reactions of C=C1OS1.N=C1CC(F)O1

| product | barrier (kJ/mol) | kind |
|---|---|---|
| C[C@]1(NC2=C[C@H](F)O2)OS1 | 215 ± 3 | addition |
| C/N=C1\CC(F)O1.[C]1OS1 | 335 ± 3 |  |